Calculated reactions, lowest barriers found (electronic energies, gas phase; products apart; from a machine-learned potential)

reactant: CC(O)(Br)C1(NO)CC1
product: Br.CC(=O)C1(NO)CC1
reaction energy: 9 ± 1 kcal/mol
barrier: 33 ± 1 kcal/mol

reactant: CC(O)(Br)C1(NO)CC1
product: CC/C(=N/O)C(C)(O)Br
reaction energy: -17 ± 1 kcal/mol
barrier: 63 ± 2 kcal/mol